Computed barriers and reaction energies (electronic energies, gas phase; products apart; from a machine-learned potential)

CS(=O)([CH2:3][C:1][OH:2])=[O:4] → CS(=O)(=[CH2:3])[OH:4].[C-:1]#[O+:2] (loss of carbon monoxide): broken C1–C3, O2–H5; formed O4–H5; Ea = 12.2 ± 0.5 kcal/mol, energy change -6.4 ± 0.5 kcal/mol

C[S:3](=O)(=O)[CH2:2][C][OH:1] → C(=[O:1])=[CH2:2].C[SH:3](=O)=O (loss of ketene): broken O1–H4, C2–S3; formed S3–H4; Ea = 43.9 ± 0.5 kcal/mol, energy change -21.0 ± 0.5 kcal/mol

CS(=O)([CH2:1][C]O)=[O:2] → CS(=O)(=[CH:1][C]O)[OH:2] ([1,3] hydrogen shift): broken C1–H3; formed O2–H3; Ea = 54.8 ± 0.5 kcal/mol, energy change 31.2 ± 0.5 kcal/mol

O=S(C[C]O)([CH3:1])=[O:2] → O=S(C[C]O)(=[CH2:1])[OH:2] ([1,3] hydrogen shift): broken C1–H3; formed O2–H3; Ea = 64.6 ± 0.5 kcal/mol, energy change 45.4 ± 0.5 kcal/mol

* * *

Cc1ccc([CH2:3][C:1][OH:2])[cH:4]c1 → CC1=C[CH2:4]C(=[CH2:3])C=C1.[C-:1]#[O+:2] (loss of carbon monoxide): broken C1–C3, O2–H5; formed C4–H5; Ea = 16.3 ± 0.4 kcal/mol, energy change -21.2 ± 0.4 kcal/mol

C[c:2]1ccc([CH2:1][C]O)cc1 → C[CH:2]1C=CC(=[CH:1][C]O)C=C1 ([1,5] hydrogen shift): broken C1–H3; formed C2–H3; Ea = 99.1 ± 0.5 kcal/mol, energy change 19.4 ± 0.4 kcal/mol

* * *

O=C(O)[CH2:2]C[C:1]O → O=C(O)[C@H:2]1C[C@H:1]1O (rearrangement): broken C2–H3; formed C1–C2, C1–H3; Ea = 21.3 ± 0.3 kcal/mol, energy change -37.8 ± 0.3 kcal/mol

O[C:2](CC[C][OH:1])=[O:3] → O[C:2]1([OH:3])CC[C][O:1]1 (rearrangement): broken O1–H4; formed O1–C2, O3–H4; Ea = 38.0 ± 0.3 kcal/mol, energy change 4.9 ± 0.3 kcal/mol

O=C(O)C[CH2:3][C:1][OH:2] → O=C(O)C[CH3:3].[C-:1]#[O+:2] (loss of carbon monoxide): broken C1–C3, O2–H4; formed C3–H4; Ea = 44.9 ± 0.3 kcal/mol, energy change -53.5 ± 0.3 kcal/mol

O=[C:2](CC[C][OH:1])[OH:3] → O=[C:2]1CC[C][O:1]1.[OH2:3] (loss of water): broken O1–H4, C2–O3; formed O1–C2, O3–H4; Ea = 45.2 ± 0.3 kcal/mol, energy change 10.6 ± 0.3 kcal/mol

* * *

COc1ccc([CH2:3][C:1][OH:2])[cH:4]c1 → COC1=C[CH2:4]C(=[CH2:3])C=C1.[C-:1]#[O+:2] (loss of carbon monoxide): broken C1–C3, O2–H5; formed C4–H5; Ea = 16.2 ± 0.5 kcal/mol, energy change -21.8 ± 0.4 kcal/mol

* * *

c1cc([CH2:3][C:1][OH:2])[cH:4]cn1 → C1=CC(=[CH2:3])[CH2:4]C=N1.[C-:1]#[O+:2] (loss of carbon monoxide): broken C1–C3, O2–H5; formed C4–H5; Ea = 15.4 ± 0.6 kcal/mol, energy change -22.6 ± 0.6 kcal/mol

c1cc([CH2:3][C:1][OH:2])ccn1 → [C-:1]#[O+:2].c1cc([CH3:3])ccn1 (loss of carbon monoxide): broken C1–C3, O2–H4; formed C3–H4; Ea = 55.9 ± 0.7 kcal/mol, energy change -54.3 ± 0.6 kcal/mol

* * *

FC(F)(F)c1ccc([CH2:3][C:1][OH:2])[cH:4]c1 → FC(F)(F)C1=C[CH2:4]C(=[CH2:3])C=C1.[C-:1]#[O+:2] (loss of carbon monoxide): broken C1–C3, O2–H5; formed C4–H5; Ea = 17.1 ± 0.9 kcal/mol, energy change -21.3 ± 0.9 kcal/mol

* * *

Nc1ccc([CH2:3][C:1][OH:2])[cH:4]c1 → NC1=C[CH2:4]C(=[CH2:3])C=C1.[C-:1]#[O+:2] (loss of carbon monoxide): broken C1–C3, O2–H5; formed C4–H5; Ea = 17.4 ± 0.7 kcal/mol, energy change -20.1 ± 0.7 kcal/mol

O[C]Cc1ccc([NH2:1])[cH:2]c1 → O[C]CC1=C[CH2:2]C(=[NH:1])C=C1 ([1,3] hydrogen shift): broken N1–H3; formed C2–H3; Ea = 81.5 ± 0.7 kcal/mol, energy change 26.9 ± 0.7 kcal/mol

* * *

Fc1ccc([CH2:3][C:1][OH:2])[cH:4]c1 → FC1=C[CH2:4]C(=[CH2:3])C=C1.[C-:1]#[O+:2] (loss of carbon monoxide): broken C1–C3, O2–H5; formed C4–H5; Ea = 16.7 ± 0.7 kcal/mol, energy change -21.2 ± 0.7 kcal/mol

O[C]Cc1c[cH:1]c(F)[cH:2]c1 → O[C]CC1=C[CH2:1]C(F)=[C:2]=C1 (rearrangement): broken C2–H3; formed C1–H3; Ea = 110.2 ± 0.7 kcal/mol, energy change 75.7 ± 0.7 kcal/mol

* * *

CN(C)[CH2:2][C:1]O → CN(C)/[CH:2]=[CH:1]\O ([1,2] hydrogen shift): broken C2–H3; formed C1–H3; Ea = 24.8 ± 0.4 kcal/mol, energy change -43.2 ± 0.4 kcal/mol

* * *

[C]([OH:1])[CH2:2][Cl:3] → C(=[O:1])=[CH2:2].[ClH:3] (loss of hydrogen chloride): broken O1–H4, C2–Cl3; formed Cl3–H4; Ea = 12.9 ± 0.3 kcal/mol, energy change -33.4 ± 0.3 kcal/mol

* * *

N[CH2:2][C:1]O → N/[CH:2]=[CH:1]\O ([1,2] hydrogen shift): broken C2–H3; formed C1–H3; Ea = 24.0 ± 0.3 kcal/mol, energy change -42.8 ± 0.3 kcal/mol

O[C:1]C[NH2:2] → O[CH:1]1C[NH:2]1 (rearrangement): broken N2–H3; formed C1–N2, C1–H3; Ea = 35.4 ± 0.3 kcal/mol, energy change -27.8 ± 0.3 kcal/mol

N[CH2:3][C:1][OH:2] → N[CH3:3].[C-:1]#[O+:2] (loss of carbon monoxide): broken C1–C3, O2–H4; formed C3–H4; Ea = 38.7 ± 0.3 kcal/mol, energy change -45.6 ± 0.3 kcal/mol

* * *

CC(=O)[CH2:2]C[C:1]O → CC(=O)[C@@H:2]1C[C@@H:1]1O (rearrangement): broken C2–H3; formed C1–C2, C1–H3; Ea = 20.8 ± 0.3 kcal/mol, energy change -37.2 ± 0.3 kcal/mol

O[C]CCC([CH3:1])=[O:2] → O[C]CCC(=[CH2:1])[OH:2] ([1,3] hydrogen shift): broken C1–H3; formed O2–H3; Ea = 70.9 ± 0.3 kcal/mol, energy change 11.9 ± 0.3 kcal/mol